Computed barriers for different R in [R]CC=O with hydrogen cyanide (addition) (electronic energies, gas phase; relative to separate molecules; lowest routes found; ±2 kJ/mol)

R = tert-butyl: C#N.CC(C)(C)CC=O → CC(C)(C)/C=C\OC=N

barrier, reaction energy (kJ/mol)
formyl: 139, -28
H: 163, -1
propargyl: 163, -4
tert-butyl: 168, -4
dihydroxyboryl: 176, 0